Calculated reaction energies (gas phase, electronic energies; relative to the pair in contact; products in contact; closed-shell steps only; from a machine-learned potential)

From C#CC(F)(F)F.O=[N+]=O

| product | reaction energy (kcal/mol) |
|---|---|
| O=CC(=[N+]=O)C(F)(F)F | -44.1 ± 0.6 |
| O=[N+]=CC(=O)C(F)(F)F | -48.2 ± 0.6 |
| C#C[C+](F)F.O=[N+]([O-])F | 37.9 ± 0.6 |

From C#C.O=[N+]=O

| product | reaction energy (kcal/mol) |
|---|---|
| O=CC=[N+]=O | -56.4 ± 0.4 |

From C#CCC#C.O=[N+]=O

| product | reaction energy (kcal/mol) |
|---|---|
| O=[N+]1C=C2CC2=CO1 | -41.5 ± 0.7 |
| C#C[N+](=O)OC=C=C | -1.8 ± 0.6 |

From C#CC(=O)OC.O=[N+]=O

| product | reaction energy (kcal/mol) |
|---|---|
| C#CC#[O+].CO[N+](=O)[O-] | 16.7 ± 0.6 |

From C#CC(C)=O.O=[N+]=O

| product | reaction energy (kcal/mol) |
|---|---|
| C#CC(=C)O[N+](=O)O | 25.8 ± 0.6 |
| CC1=C=CO[N+](=O)O1 | 47.4 ± 0.6 |

From C#C.C=[OH+]

| product | reaction energy (kcal/mol) |
|---|---|
| C=CC=[OH+] | -54.4 ± 0.2 |
| [H][H].[OH+]=C1C=C1 | -2.8 ± 0.2 |
| [CH2+]C1CO1 | -3.7 ± 0.2 |

From C#COC(F)(F)F.C[C+](C)C

| product | reaction energy (kcal/mol) |
|---|---|
| C#C[O+](C)C(C)(C)C(F)(F)F | 11.1 ± 0.8 |